Calculated reactions and barriers (electronic energies, gas phase; products apart; from a machine-learned potential, ±0.6 kcal/mol)

CC[C:3](C(O)[N:2]=[CH2:1])=[CH2:4] → CC[C@:3]12[C@@H](O)[N:2]1[CH2:1][CH2:4]2 (rearrangement): formed C1-C4, N2-C3; barrier 54.1 kcal/mol, ΔE = 15.3 kcal/mol

CC[C:3]([CH:2](O)N=[CH2:1])=[CH2:4] → CC[C:3]#[CH:4].O/[CH:2]=N/[CH3:1] (fragmentation): broken C2-C3, C4-H5; formed C1-H5; barrier 61.5 kcal/mol, ΔE = 24.6 kcal/mol

C=NC([OH:1])[C:2](CC)=[CH2:3] → C=N[C@@H]1[O:1][C@:2]1(CC)[CH3:3] (rearrangement): broken O1-H4; formed O1-C2, C3-H4; barrier 65.5 kcal/mol, ΔE = 5.1 kcal/mol

C=NC([OH:1])[C:2](CC)=[CH2:3] → C=N[C@@H]1[O:1][C@@:2]1(CC)[CH3:3] (rearrangement): broken O1-H4; formed O1-C2, C3-H4; barrier 66.8 kcal/mol, ΔE = 5.0 kcal/mol

C=N[CH:1]([OH:2])[C:3](=C)CC → C=N[CH:1]=[O:2].C=[CH:3]CC (fragmentation): broken C1-C3, O2-H4; formed C3-H4; barrier 83.6 kcal/mol, ΔE = 12.7 kcal/mol